Easiest computed reactions found for CC(=O)NS(C)(=O)=O, by partner (electronic energies, gas phase; reactants and products apart; closed-shell steps only; machine-learned potential)

| partner | products | barrier (eV) | reaction energy (eV) |
|---|---|---|---|
| hydrogen chloride | CC(O)(Cl)NS(C)(=O)=O | 0.74 ± 0.03 | -0.04 ± 0.03 |
| phosphaethene | CPOS(C)(=O)=NC(C)=O | 0.90 ± 0.03 | -0.57 ± 0.03 |
| hydrogen bromide | CC(=O)Br.CS(N)(=O)=O | 1.25 ± 0.03 | +0.13 ± 0.03 |
| ozone | CC(=O)N(OOO)S(C)(=O)=O | 1.42 ± 0.09 | -0.46 ± 0.03 |
| nitric acid | CC(=O)[NH+]([O-])S(C)(=O)=O.O=NO | 2.96 ± 0.04 | +1.94 ± 0.04 |
| N,N-dimethylvinylamine | C=S(=O)(NC(C)=O)OCCN(C)C | 3.31 ± 0.04 | +1.71 ± 0.04 |